Isomers, calculated energies in kJ/mol (gas phase, electronic energies; best shapes found; ±3 kJ/mol)

isomer,energy
Brc1cc(-c2ccco2)[nH]n1,0
Brc1cc(-c2ccco2)n[nH]1,5
O=CC=C=Cc1cc(Br)n[nH]1,127
BrC1=C/C(=C2/CC=CO2)N=N1,138
O=C/C=C\C=C1/C=C(Br)N=N1,171

isomer,energy
C[C@H]1C(=O)[C@@](N)(F)[C@H]1C,0
C=C[C@H](C)[C@](N)(F)C=O,18
C=CC(N)(F)/C(O)=C/C,24
C[C@@H]1[C@](N)(F)[C@@]1(C)C=O,25